Easiest reactions found, calculated (electronic energies, gas phase; relative to separate molecules; products apart, ions in contact; closed-shell steps only; machine-learned potential)

reaction, barrier, reaction energy (kcal/mol)
B[C@]1([C@@H](C)F)CO1>>[BH2-]=C([O+]=C)C(C)F  43.8 ± 0.5  23.8 ± 0.5
B[C@]1([C@@H](C)F)CO1>>BC1(C=C)CO1.F  58.0 ± 0.5  13.1 ± 0.5
B[C@]1([C@@H](C)F)CO1>>B=C(CO)C(C)F  72.6 ± 0.5  3.7 ± 0.5
NC1CN2C=CC(F)=C12>>N[C@H]1C[C@@]12N=CC=C2F  29.7 ± 0.6  -6.6 ± 0.7
NC1CN2C=CC(F)=C12>>N[C@H]1C[C@]12N=CC=C2F  32.4 ± 0.6  -5.9 ± 0.7
NC1CN2C=CC(F)=C12>>N=CCn1ccc(F)c1  59.1 ± 0.7  -19.3 ± 0.6
NC1CN2C=CC(F)=C12>>N[C@H]1C[C@@H]2C=C(F)C1=N2  83.9 ± 0.6  68.9 ± 2.1
NC1CN2C=CC(F)=C12>>N[C@H]1[C@@H]2N3CC=C(F)[C@@]123  91.3 ± 0.7  46.5 ± 0.6
O[SiH2]SC(F)(Cl)Cl>>O[SiH2]F.S=C(Cl)Cl  30.5 ± 0.5  -18.2 ± 0.5
O[SiH2]SC(F)(Cl)Cl>>FC(=S)Cl.O[SiH2]Cl  33.1 ± 0.5  -6.8 ± 0.5
O[SiH2]SC(F)(Cl)Cl>>O=[SiH]SC(F)(Cl)Cl.[H][H]  64.5 ± 0.5  44.8 ± 0.5
C=C[C@H](C)/C=C1\N=CC[C@H]1O>>C=CC(C)C=C=NCCC=O  81.3 ± 2.1  20.1 ± 0.8
C=C[C@H](C)/C=C1\N=CC[C@H]1O>>C=CC(C)/C=C(C=O)\N=C/C  92.8 ± 0.8  9.5 ± 0.8
PC[C@]12C=NN[C@H](C1)NP2>>N/N=C\C1(CP)CC=NP1  51.6 ± 0.7  16.9 ± 0.7
PC[C@]12C=NN[C@H](C1)NP2>>N=P.PCC1=C[N-][NH+]=CC1  56.6 ± 0.8  57.0 ± 0.7
PC[C@]12C=NN[C@H](C1)NP2>>NPC1(CP)C=NN=CC1  61.3 ± 0.7  14.3 ± 0.7
PC[C@]12C=NN[C@H](C1)NP2>>P/C=C1/C=NNC(NP)C1  64.8 ± 2.1  14.1 ± 0.7
PC[C@]12C=NN[C@H](C1)NP2>>PC[C@]12C=N[NH2+][C@H]([CH-]1)NP2  78.5 ± 0.8  68.5 ± 0.7
PC[C@]12C=NN[C@H](C1)NP2>>C1P[C@@H]2NN[C@@H]3C[C@]12PN3  81.3 ± 0.7  14.2 ± 0.7
PC[C@]12C=NN[C@H](C1)NP2>>PC[C@]12[C]NN[C@H](C1)NP2  82.6 ± 0.7  38.0 ± 0.7
PC[C@]12C=NN[C@H](C1)NP2>>PCC12C=N[NH2+][C-](C1)NP2  83.3 ± 0.7  58.7 ± 0.7
PC[C@]12C=NN[C@H](C1)NP2>>N=NCC1(CP)C=CNP1  85.8 ± 0.9  21.7 ± 0.7
NC1N=NC(N)(N)O1>>N=C(N)/N=N\C(N)O  43.9 ± 0.6  14.7 ± 0.6
NC1N=NC(N)(N)O1>>N.Nc1nnc(N)o1  50.5 ± 0.6  -7.8 ± 0.6
NC1N=NC(N)(N)O1>>NC(=O)NN=C(N)N  54.4 ± 0.6  -26.3 ± 0.6
NC1N=NC(N)(N)O1>>N=NC(N)OC(=N)N  58.8 ± 0.6  10.1 ± 0.6
C=CC1=CCC1(C)C>>C=CC(C=C)=C(C)C  39.3 ± 0.3  -3.9 ± 0.3
C=CC1=CCC1(C)C>>CC1(C)CC2CC=C21  57.5 ± 0.3  31.8 ± 0.3
C=CC1=CCC1(C)C>>C=C(C)CC=C=CC  59.1 ± 0.3  8.7 ± 0.3
C=CC1=CCC1(C)C>>C=C[C@]12CC[C@@]1(C)C2  79.7 ± 2.0  7.2 ± 0.3
C=CC1=CCC1(C)C>>C/C=C1\C=CC1(C)C  84.2 ± 0.3  2.3 ± 0.3
C=CC1=CCC1(C)C>>CC12CC=C1CCC2  111.0 ± 0.3  -0.5 ± 0.3
COC1=C(F)OC=NC1>>C#N.C=C(OC)C(=O)F  34.0 ± 0.6  -6.2 ± 0.7
COC1=C(F)OC=NC1>>CO[C@]12CN=C[C@@]1(F)O2  61.3 ± 0.6  8.8 ± 0.6
COC1=C(F)OC=NC1>>COC1=CN[C@H]2O[C@@]12F  79.8 ± 0.6  12.7 ± 0.6
CC[SiH]1CC/C(=N\N)CO1>>CC[SiH]1CC/C(=[NH+]\[NH-])CO1  68.0 ± 0.7  21.5 ± 0.7
CC[SiH]1CC/C(=N\N)CO1>>CC[Si@H]1CC[C@@H](N=N)CO1  76.0 ± 0.7  5.6 ± 0.7
CC[SiH]1CC/C(=N\N)CO1>>CC[SiH](CC)OCC#[N+][NH-]  87.0 ± 0.7  42.4 ± 0.7
CN(F)C(N)=O>>C=NC(=N)O.F  46.1 ± 0.4  -15.7 ± 0.4
CN(F)C(N)=O>>C=NC(N)=O.F  48.6 ± 0.4  -30.9 ± 0.4
CN(F)C(N)=O>>CNF.N=C=O  48.9 ± 0.4  20.6 ± 0.4
CN(F)C(N)=O>>CN(F)C(=N)O  49.9 ± 0.4  16.3 ± 0.4
CN(F)C(N)=O>>CO/C(N)=N/F  73.5 ± 0.5  16.0 ± 0.4
CN(C)/C=C/N.OC(=S)Br>>C[NH+](C)/C=C/N.O=C=S.[Br-]  -12.5 ± 0.7  -38.7 ± 0.7
CN(C)/C=C/N.OC(=S)Br>>CN(C)CC(N)SC(=O)Br  7.7 ± 0.7  -32.9 ± 0.7
CN(C)/C=C/N.OC(=S)Br>>CN(C)CC=[NH2+].O=C=S.[Br-]  9.5 ± 0.7  -30.8 ± 0.8
CN(C)/C=C/N.OC(=S)Br>>CN(/C=C/N)CBr.OC=S  37.7 ± 0.7  -8.8 ± 0.7
CC(C)=CCCC=O>>C=COC(C)(C)C=C  45.3 ± 0.3  17.3 ± 0.3
CC(C)=CCCC=O>>CC1(C)CCC=CO1  64.2 ± 0.3  -8.6 ± 0.3
CC(C)=CCCC=O>>CC1(C)O[C@H]2CC[C@H]21  68.8 ± 0.3  20.8 ± 0.3
CC(C)=CCCC=O>>CC(C)C1CC=CO1  70.5 ± 0.3  -1.6 ± 0.3
CC(C)=CCCC=O>>CC1(C)C=CCCO1  72.3 ± 0.3  -3.2 ± 0.3